Loss of hydrogen bromide, calculated (electronic energies, gas phase; products apart; closed-shell steps only; from a machine-learned potential)

barrier, reaction energy in kJ/mol
CSC(=O)C(C)(O)Br → Br.CSC(=O)C(C)=O: 148 ± 2, +52 ± 2
CSC(=O)C(C)(O)Br → Br.C=C(O)C(=O)SC: 164 ± 2, +76 ± 2
CC(C)C(Br)(C#N)C1=CC1 → Br.CC(C)C(C#N)=C1C=C1: 180 ± 9, +60 ± 3
CC[C@H](Br)[C@H](C)CSC → Br.C/C=C/C(C)CSC: 209 ± 3, +90 ± 3
CC[C@H](Br)[C@H](C)CSC → Br.CC/C=C(\C)CSC: 212 ± 3, +89 ± 3
C[C@](F)(Br)[C@@](O)(ON)[C@H]1C=N1 → Br.C=C(F)[C@@](O)(ON)[C@H]1C=N1: 223 ± 3, +99 ± 3